Easiest reactions found, calculated (electronic energies, gas phase; products apart; closed-shell steps only; ±3 kJ/mol)

Reactions of CN/C(=N\C(C)O)ON

| product | reaction energy (kJ/mol) | barrier (kJ/mol) |
|---|---|---|
| CC=O.CNC(=N)ON | +35 | 190 |
| C=C/N=C(\NC)ON.O | +63 | 297 |
| C.C/C(O)=N\C(=N)ON | -18 | 311 |
| C.CN/C(=N\C=O)ON | +18 | 376 |